Loss of hydrogen cyanide, calculated (gas phase, electronic energies; products apart; closed-shell steps only)

(reaction energy, barrier; kJ/mol)
C=NOC(=S)PC>>C#N.CPC(=O)S  -135 ± 2  110 ± 2
COCC(C)(C#CF)C=N>>C#N.COCC(C)=C=CF  -24 ± 3  141 ± 3
C=NOC(F)(CC)CF>>C#N.CCC(O)(F)CF  -120 ± 3  226 ± 3
C=NC(F)=C=S>>C#N.FC#CS  +124 ± 2  228 ± 2
C=NC(C)(COC)NC>>C#N.CNC(C)COC  +14 ± 3  288 ± 9
COCC#CCC#N>>C#N.C=C=C=COC  +121 ± 2  311 ± 2
N#CCC#CCC1CC1>>C#N.C=C=C=CC1CC1  +142 ± 3  321 ± 3
N#CCC#CCCCl>>C#N.C=C=C=CCCl  +151 ± 2  334 ± 2
COCC(C)(C#CF)C=N>>C#N.COCC(C)C#CF  +34 ± 3  400 ± 3
CC(Cl)(CN)CC=N>>C#N.CC(C)(Cl)CN  +31 ± 2  423 ± 2